Isomers, calculated energies in kcal/mol (electronic energies, gas phase; best shapes found)

| isomer | energy |
|---|---|
| C=C(N)/C=C\C(=O)O | 0.0 |
| N/C(=C\C=C=O)CO | 24.4 ± 0.6 |
| N=C(/C=C\C=O)CO | 25.1 ± 0.6 |
| NC1(CO)C=CC1=O | 30.0 ± 0.6 |
| NC1(CC=C=O)CO1 | 37.8 ± 0.6 |
| N=C(CO)C1CC1=O | 43.5 ± 0.6 |

| isomer | energy |
|---|---|
| C/C(C=S)=C(/C)SO | 0.0 |
| C=C(SO)/C(C)=C/S | 4.8 ± 0.6 |
| CC1=C(SO)CC1S | 10.5 ± 0.6 |
| C[C@H]1/C(=[S+]\O)C[C@@H]1[S-] | 55.8 ± 2.1 |
| C[C@H]1/C(=[S+]/O)C[C@@H]1[S-] | 56.0 ± 2.1 |

| isomer | energy |
|---|---|
| CC1CCCC(=S)O1 | 0.0 |
| CC1(O)CCCC1=S | 0.2 ± 0.6 |
| CC1(O)CCC=C1S | 2.1 ± 0.6 |
| CC1=CCCC1(O)S | 2.9 ± 0.6 |
| C=C1CCCC1(O)S | 7.5 ± 0.6 |
| C[C@]12CCC[C@@]1(S)O2 | 12.6 ± 0.6 |
| CC(=O)C1(S)CCC1 | 13.2 ± 0.6 |
| CCCC1(C)OC1=S | 24.3 ± 0.6 |

| isomer | energy |
|---|---|
| CC1(N)CCOC1 | 0.0 |
| C=CC(C)(N)CO | 7.7 ± 0.5 |
| CCOCC(C)=N | 8.2 ± 0.5 |
| COCCC(C)=N | 10.9 ± 0.5 |